Isomers, calculated energies in kcal/mol (gas phase, electronic energies; best shapes found; ±0.7 kcal/mol)

| isomer | energy |
|---|---|
| C/C=N/CC(=S)O/N=C/C | 0.0 |
| C=N/C(C)=C1/ONC(C)S1 | 3.4 |
| CC1=NC[C@]12ON[C@H](C)S2 | 4.3 |

---

| isomer | energy |
|---|---|
| CCC1CNC=C/C1=N\N | 0.0 |
| NNC1=CCN2CCC1C2 | 11.6 |
| C=CC1CNCC/C1=N/N | 13.6 |
| C=CC1CNCC=C1NN | 21.9 |
| C=C/C=C(/CCN=C)NN | 35.9 |